Calculated reaction path (gas phase, no zero-point energy; ±0.6 kcal/mol)

CC(=O)[C@]1(C=O)C=C[C@H]1C → C/C=C/C=C(\C=O)C(C)=O (ring opening)

Start (Å)
C 0.63 0.74 -2.55
C 0.95 -0.03 -1.30
O 1.97 -0.68 -1.18
C -0.06 0.06 -0.17
C -1.38 -0.58 -0.53
O -1.58 -1.23 -1.53
C -0.23 1.44 0.46
C 0.16 1.04 1.68
C 0.46 -0.38 1.26
C -0.24 -1.52 1.98
H 1.49 0.74 -3.21
H -0.21 0.25 -3.05
H 0.33 1.76 -2.32
H -2.18 -0.41 0.21
H -0.56 2.38 0.05
H 0.24 1.54 2.63
H 1.52 -0.59 1.17
H 0.21 -1.66 2.96
H -1.30 -1.33 2.13
H -0.13 -2.45 1.43

Saddle point (Å), 23.6 kcal/mol above the start
C -1.20 1.10 -2.62
C -0.21 0.24 -1.90
O 0.55 -0.53 -2.45
C -0.17 0.37 -0.40
C -1.25 -0.30 0.33
O -2.05 -1.06 -0.18
C 0.58 1.40 0.26
C 1.18 0.77 1.31
C 1.14 -0.63 0.98
C 0.95 -1.73 1.97
H -2.20 0.80 -2.32
H -1.06 2.14 -2.35
H -1.08 0.97 -3.70
H -1.31 -0.02 1.40
H 0.64 2.44 -0.05
H 1.56 1.18 2.23
H 1.60 -0.91 0.04
H 0.26 -2.48 1.56
H 1.89 -2.24 2.15
H 0.54 -1.37 2.91

Product (Å), -12.9 kcal/mol from the start
C -1.48 1.02 -3.06
C -0.20 1.04 -2.27
O 0.82 1.50 -2.74
C -0.19 0.51 -0.86
C -1.38 -0.13 -0.26
O -2.27 -0.68 -0.88
C 0.93 0.71 -0.13
C 1.21 0.21 1.21
C 0.86 -1.00 1.66
C 1.19 -1.51 3.02
H -1.78 -0.01 -3.24
H -2.29 1.48 -2.49
H -1.32 1.54 -3.99
H -1.44 -0.05 0.84
H 1.71 1.29 -0.61
H 1.82 0.85 1.84
H 0.34 -1.68 1.00
H 0.28 -1.78 3.56
H 1.80 -2.42 2.96
H 1.73 -0.77 3.61

Changing bonds at start, saddle and product (Å; atoms numbered as listed): C4–C9 1.58, 2.15, 3.12


C1CC2=NCC(CC2)S1 → C1=C2CCC(CN2)SC1 ([1,3] hydrogen shift)

Start (Å)
C 1.97 -0.28 0.04
C 1.41 0.00 1.46
C -0.05 0.12 1.16
N -0.69 -0.99 1.19
C -1.57 -1.15 0.03
C -0.67 -0.76 -1.16
C -0.61 0.76 -1.19
C -0.49 1.27 0.28
S 1.04 -1.47 -1.00
H 2.96 -0.72 0.09
H 2.06 0.66 -0.51
H 1.88 0.90 1.87
H 1.58 -0.85 2.11
H -2.46 -0.51 0.04
H -1.89 -2.19 -0.01
H -1.04 -1.16 -2.10
H -1.53 1.15 -1.63
H 0.23 1.10 -1.79
H -1.47 1.60 0.63
H 0.19 2.11 0.36

Saddle point (Å), 57.3 kcal/mol above the start
C 2.05 -0.34 0.04
C 1.43 0.07 1.39
C 0.03 0.34 1.14
N -0.54 -0.85 1.23
C -1.41 -1.19 0.09
C -0.61 -0.71 -1.13
C -0.60 0.82 -1.14
C -0.61 1.40 0.32
S 1.08 -1.45 -1.04
H 2.97 -0.90 0.18
H 2.30 0.54 -0.56
H 2.04 0.84 1.85
H 0.59 -1.22 1.64
H -2.37 -0.68 0.16
H -1.57 -2.26 0.08
H -1.01 -1.09 -2.06
H -1.48 1.19 -1.66
H 0.28 1.19 -1.67
H -1.64 1.57 0.63
H -0.07 2.34 0.37

Product (Å), 6.5 kcal/mol from the start
C 2.13 -0.73 0.19
C 1.53 0.51 0.77
C 0.21 0.46 1.06
N -0.44 -0.76 1.30
C -1.15 -1.20 0.09
C -0.52 -0.52 -1.12
C -0.78 1.01 -0.99
C -0.71 1.49 0.49
S 1.23 -1.07 -1.39
H 2.09 -1.61 0.83
H 3.17 -0.59 -0.11
H 1.98 1.46 0.53
H 0.22 -1.47 1.58
H -2.21 -0.92 0.15
H -1.10 -2.29 0.01
H -0.97 -0.87 -2.04
H -1.77 1.21 -1.41
H -0.04 1.55 -1.59
H -1.69 1.46 0.97
H -0.31 2.49 0.55

Bond lengths, start to saddle to product (Å; atoms in order): C2–H13 1.09, 1.55, 2.50; N4–H13 2.45, 1.26, 1.01